Calculated relative energies of isomers, kJ/mol (gas phase, electronic energies; best shapes found; ±2 kJ/mol)

| isomer | energy |
|---|---|
| C=CN(C)[SiH2]CC | 0 |
| C=NCC[SiH2]CC | 61 |
| CC[SiH2]C1CN1C | 123 |
| [CH2-]/[N+](C)=C\[SiH2]CC | 185 |
| CC[SiH2][C-]1C[NH+]1C | 310 |
| CC[SiH-]C1C[NH+]1C | 315 |

---

| isomer | energy |
|---|---|
| COCCC(=O)S | 0 |
| COCCC(O)=S | 10 |
| COC/C=C(/O)S | 79 |

---

| isomer | energy |
|---|---|
| CB1O[C@H](C)[C@@]1(C)Cl | 0 |
| CBC(C)(Cl)C(C)=O | 113 |
| C=C(Cl)[BH-](C)C(C)=[OH+] | 211 |

---

| isomer | energy |
|---|---|
| C=NC(=O)C(C)=C=O | 0 |
| C=N/C(O)=C1\CC1=O | 194 |
| C=NC(=O)C1=C(O)C1 | 197 |
| C=[NH+]C(=O)C1=C([O-])C1 | 222 |
| CN1C(=O)C12CC2=O | 253 |
| C=N/C(O)=C1C=C/1O | 274 |